Computed reactant, transition state and product (gas phase, electronic energies; machine-learned potential, ±3 kJ/mol)

COC1=C(F)OCCC1=O → C=C.COC(=C=O)C(=O)F (retro-[4+2] cycloaddition)

17
reactant, positions in Å
C -2.608 0.795 -0.110
O -1.513 1.122 0.747
C -0.373 0.438 0.461
C 0.171 -0.371 1.399
F -0.368 -0.514 2.586
O 1.282 -1.084 1.298
C 1.692 -1.303 -0.064
C 1.727 -0.005 -0.834
C 0.380 0.690 -0.769
O -0.012 1.437 -1.643
H -3.452 1.374 0.251
H -2.382 1.063 -1.139
H -2.838 -0.270 -0.037
H 2.664 -1.778 0.005
H 0.977 -1.997 -0.511
H 1.983 -0.179 -1.877
H 2.471 0.671 -0.408

17
transition state, 210 kJ/mol above the reactant
C -2.636 0.875 0.113
O -1.450 1.244 0.808
C -0.374 0.440 0.495
C -0.090 -0.664 1.334
F -1.029 -0.815 2.284
O 0.825 -1.464 1.338
C 2.204 -1.230 -0.328
C 1.886 -0.176 -1.154
C 0.315 0.851 -0.629
O 0.213 1.705 -1.441
H -3.407 1.573 0.426
H -2.489 0.956 -0.966
H -2.932 -0.142 0.372
H 2.921 -1.121 0.469
H 1.872 -2.232 -0.542
H 1.459 -0.409 -2.120
H 2.514 0.702 -1.105

17
product, 103 kJ/mol relative to the reactant
C -2.233 1.002 0.769
O -1.122 1.636 1.413
C 0.059 0.981 1.193
C 0.512 -0.178 1.931
F -0.394 -0.545 2.852
O 1.537 -0.771 1.796
C 0.975 -1.733 -1.507
C 1.198 -0.918 -2.535
C 0.883 1.455 0.247
O 1.575 1.915 -0.548
H -3.105 1.592 1.029
H -2.092 0.995 -0.312
H -2.353 -0.018 1.134
H 1.437 -1.575 -0.542
H 0.332 -2.597 -1.609
H 0.746 -1.094 -3.502
H 1.847 -0.058 -2.447

Changing bonds at start, saddle and product (Å; atoms numbered as listed): O6-C7 1.44, 2.17, 3.49; C8-C9 1.52, 1.95, 3.67


C[C@@H]1CC(CCl)=N[C@H]1ON → C[C@H]1C=N[C@@H](CCl)C1.N=O

21
reactant, positions in Å
C -2.186 0.490 0.838
C -0.675 0.644 0.718
C -0.232 0.775 -0.743
C 0.384 -0.575 -1.002
C 0.806 -1.030 -2.358
Cl 1.964 0.134 -3.067
N 0.529 -1.339 0.009
C 0.039 -0.641 1.201
O 1.090 -0.429 2.123
N 2.163 0.343 1.604
H -2.528 -0.370 0.259
H -2.701 1.374 0.465
H -2.479 0.334 1.876
H -0.351 1.489 1.325
H -1.065 0.971 -1.422
H 0.509 1.556 -0.916
H 1.295 -1.995 -2.297
H -0.041 -1.076 -3.038
H -0.637 -1.299 1.746
H 1.771 1.225 1.283
H 2.502 -0.151 0.781

21
transition state, 207 kJ/mol above the reactant
C -2.450 0.529 0.816
C -0.926 0.527 0.839
C -0.281 0.857 -0.522
C 0.635 -0.342 -0.751
C 1.094 -0.732 -2.121
Cl 2.052 0.574 -2.873
N 0.305 -1.375 0.105
C -0.378 -0.859 1.083
O 1.614 0.055 1.930
N 2.378 0.190 0.929
H -2.826 -0.155 0.053
H -2.826 1.526 0.591
H -2.860 0.224 1.778
H -0.570 1.201 1.616
H -1.027 0.899 -1.320
H 0.259 1.802 -0.526
H 1.714 -1.622 -2.078
H 0.244 -0.912 -2.777
H -0.660 -1.469 1.932
H 1.739 0.198 -0.114
H 2.924 -0.686 0.796

21
product, 88 kJ/mol relative to the reactant
C -2.494 0.695 0.451
C -0.989 0.903 0.533
C -0.295 1.177 -0.808
C 1.044 0.441 -0.681
C 1.528 -0.229 -1.947
Cl 1.864 0.987 -3.208
N 0.835 -0.595 0.350
C -0.234 -0.318 0.985
O 1.299 -2.418 3.049
N 1.819 -2.976 2.104
H -2.733 -0.130 -0.221
H -2.988 1.590 0.075
H -2.911 0.467 1.432
H -0.785 1.709 1.245
H -0.883 0.724 -1.612
H -0.186 2.235 -1.033
H 2.449 -0.776 -1.769
H 0.773 -0.904 -2.343
H -0.548 -0.943 1.816
H 1.830 1.109 -0.321
H 1.763 -2.317 1.288

Changing bonds at start, saddle and product (Å; atoms numbered as listed): C8-O9 1.41, 2.35, 3.32; N10-H20 1.02, 1.22, 4.75; C4-H20 3.22, 1.38, 1.09